Computed reactions, easiest found (electronic energies, gas phase; products apart; ±0.7 kcal/mol)

{"reactant": "CC(C)(O)/C(N=O)=C(\\O)Cl", "reactions_kcal_mol": [{"product": "CC(C)=O.ON=C=C(O)Cl", "reaction_energy": 25.1, "barrier": 42.3, "type": "loss of acetone"}, {"product": "CC(C)(O)C(=C=O)N=O.Cl", "reaction_energy": 4.1, "barrier": 47.7, "type": "loss of hydrogen chloride"}]}